Calculated reaction energies (gas phase, electronic energies; products apart; ±0.7 kcal/mol)

COC(=O)[CH2:1]C(=O)C[O-:2]>>CO/C([O-])=[CH:1]\C(=O)C[OH:2]
broken C1–H3; formed O2–H3
reaction energy -28 kcal/mol

COC(=O)[CH2:1]C(=O)C[O-:2]>>CO/C([O-])=[CH:1]/C(=O)C[OH:2]
broken C1–H3; formed O2–H3
reaction energy -30 kcal/mol

COC(=O)CC(=O)[CH2:1][O-:2]>>COC(=O)C/C([O-])=[CH:1]\[OH:2]
broken C1–H3; formed O2–H3
reaction energy 0 kcal/mol

COc1ccc([CH2:1]C(=O)C(NC(C)=O)[O-:2])cc1>>COc1ccc(/[CH:1]=C(\[O-])C(NC(C)=O)[OH:2])cc1
broken C1–H3; formed O2–H3
reaction energy -14 kcal/mol

COc1ccc(CC(=O)C([O-:1])[NH:2]C(C)=O)cc1>>COc1ccc(CC(=O)C([OH:1])/[N:2]=C(/C)[O-])cc1
broken N2–H3; formed O1–H3
reaction energy -7 kcal/mol

COc1ccc(CC(=O)[CH:1](NC(C)=O)[O-:2])cc1>>COc1ccc(C/C([O-])=[C:1](/NC(C)=O)[OH:2])cc1
broken C1–H3; formed O2–H3
reaction energy +2 kcal/mol

CC/[C:1](=N/C(C)[NH2:3])[Cl:2]>>CC[C:1]1=NC(C)[NH:3]1.[ClH:2]
broken C1–Cl2, N3–H4; formed C1–N3, Cl2–H4
reaction energy +22 kcal/mol

CCOCC(F)[N:1](C)N[SH:2]>>CCOCC(F)[NH+:1](C)N[S-:2]
broken S2–H3; formed N1–H3
reaction energy +25 kcal/mol

CC[O:1][CH2:2][CH:3](F)[N:4](C)NS>>CC[O:1][CH:3](F)[CH2:2][N:4](C)NS
broken O1–C2, C3–N4; formed O1–C3, C2–N4
reaction energy -2 kcal/mol